Computed activation energies (gas phase, electronic energies; closed-shell steps only)

reaction, barrier (eV)
C=NN(C)COC(C)(C)C>>C/N=N/CC(C)(C)C.C=O  3.59 ± 0.03
COC(C)(C)CN(C)C>>C=C(C)CN(C)C.CO  2.91 ± 0.03
COC(C)(C)CN(C)C>>C.CO/C(C)=C/N(C)C  4.81 ± 0.03
C/N=C1\C(C)=NC1(C)S>>C/[NH+]=C1\C(C)=NC1(C)[S-]  1.13 ± 0.03
C/N=C1\C(C)=NC1(C)S>>C/N=C1\C(C)=[NH+]C1(C)[S-]  1.59 ± 0.03
C/N=C1\C(C)=NC1(C)S>>C/N=C1\[C@@H](C)N2S[C@]12C  2.88 ± 0.09
C/N=C1\C(C)=NC1(C)S>>C=C1N=C(C)/C1=N\C.S  3.03 ± 0.09
CN1CC[C@@H](SS)[C@H]1CP>>C=NCCC(CCP)SS  3.40 ± 0.09
CN1CC[C@@H](SS)[C@H]1CP>>CN(/C=C/P)CCCSS  4.14 ± 0.03
CN1CC[C@@H](SS)[C@H]1CP>>C=P.CN1CCC(SS)C1  4.25 ± 0.03